Calculated relative energies of isomers, kcal/mol (gas phase, no zero-point energy; best shapes found; machine-learned potential)

C[C@@]1(N=S=O)C[C@@H]1O < C/C(CC=O)=N\OS < C[C@@]1(N2OS2)C[C@@H]1O
0.0, 20.6 ± 0.6, 61.4 ± 0.6

C=C1CC(C)(SC)C1=C < C#CCC(C)(C=C)SC < CSC1(C)CC2=C1CC2
0.0, 12.0 ± 0.6, 39.7 ± 0.6

[BH3-]OC(=[NH2+])CSC < [BH3-]O/C(CS)=[NH+]/C < [BH3-][OH+]C(=N)CSC < [BH3-][OH+]/C(N)=C/SC
0.0, 8.1 ± 0.5, 28.1 ± 0.5, 33.5 ± 0.5

CCC1=CC(C)BO1 < BOC(=C=CC)CC < B=[O+][C-](/C=C\C)CC
0.0, 41.1 ± 0.6, 84.5 ± 2.1